Computed reactions, easiest found (gas phase, no zero-point energy; machine-learned potential, ±0.6 kcal/mol)

reaction, barrier, reaction energy (kcal/mol)
CN1CNCC12C=C2Br>>C#CC1(Br)CNCN1C,11.2,-22.2